Loss of hydrogen bromide: 6 computed examples (gas phase, electronic energies; from a machine-learned potential, ±2 kJ/mol)

(barrier; kJ/mol)
CCCC(C)(Br)Br → Br.CC/C=C(\C)Br: 215
CC(O)C(S)(Br)Br → Br.CC(O)C(=S)Br: 121
O=C(Br)/C=N\CO → Br.O=C=C/N=C\O: 183
CC(C)CC(C)(Cl)Br → Br.C/C(Cl)=C\C(C)C: 198
O=C(Br)/C=N\CO → Br.O=C1C=NCO1: 66
CC(C)CC(C)(Cl)Br → Br.C=C(Cl)CC(C)C: 202